Computed reactions, easiest found (electronic energies, gas phase; reactants and products apart; closed-shell steps only)

Reactant: CS(=O)(=O)CCCC(=O)N=[N+]=[N-]
Product: CS(=O)(=O)CCCN=C=O.N#N
Reaction energy: -217 ± 4 kJ/mol
Barrier: 119 ± 4 kJ/mol

Reactant: CS(=O)(=O)CCCC(=O)N=[N+]=[N-]
Product: CS(=O)(=O)CCC=C=O.[N-]=[N+]=N
Reaction energy: 154 ± 4 kJ/mol
Barrier: 264 ± 4 kJ/mol

Reactant: CS(=O)(=O)CCCC(=O)N=[N+]=[N-]
Product: C=S(=O)(O)CCCC(=O)N=[N+]=[N-]
Reaction energy: 197 ± 4 kJ/mol
Barrier: 268 ± 4 kJ/mol

Reactant: CS(=O)(=O)CCCC(=O)N=[N+]=[N-]
Product: CS(=O)(O)=CCCC(=O)N=[N+]=[N-]
Reaction energy: 199 ± 4 kJ/mol
Barrier: 269 ± 4 kJ/mol

Reactant: C[C@@H]1NC[C@H]1CCF
Product: C=C[C@@H]1CN[C@H]1C.F
Reaction energy: 52 ± 2 kJ/mol
Barrier: 262 ± 2 kJ/mol

Reactant: FC1=NOCS1
Product: C=O.FC1=NS1
Reaction energy: 110 ± 2 kJ/mol
Barrier: 220 ± 2 kJ/mol

Reactant: FC1=NOCS1
Product: FC(=S)N1CO1
Reaction energy: 92 ± 2 kJ/mol
Barrier: 236 ± 2 kJ/mol

Reactant: FC1=NOCS1
Product: F/C=N/OC=S
Reaction energy: 28 ± 2 kJ/mol
Barrier: 285 ± 2 kJ/mol

Reactant: FC1=NOCS1
Product: F/N=C1/OCS1
Reaction energy: 86 ± 2 kJ/mol
Barrier: 403 ± 2 kJ/mol

Reactant: COP(=O)(CCCS(C)(=O)=O)OC
Product: C=CS(C)(=O)=O.C=P(O)(OC)OC
Reaction energy: 286 ± 4 kJ/mol
Barrier: 308 ± 4 kJ/mol

Reactant: C=CCCCCS(C)(=O)=O
Product: C=CCCCCS(=C)(=O)O
Reaction energy: 194 ± 3 kJ/mol
Barrier: 266 ± 3 kJ/mol

Reactant: C=CCCCCS(C)(=O)=O
Product: C=CCCCC=S(C)(=O)O
Reaction energy: 201 ± 3 kJ/mol
Barrier: 270 ± 3 kJ/mol

Reactant: C=CCCCCS(C)(=O)=O
Product: CC1CCCC=S(C)(=O)O1
Reaction energy: 147 ± 3 kJ/mol
Barrier: 296 ± 3 kJ/mol

Reactant: C=CCCCCS(C)(=O)=O
Product: C.C=CCCCC=S(=O)=O
Reaction energy: 156 ± 3 kJ/mol
Barrier: 385 ± 9 kJ/mol

Reactant: C/C(=C\S)CCl.CC1C2=C1SC2
Product: C[C@@H]1[C@@H]2CS[C@]12[C@](C)(C=S)CCl
Reaction energy: -319 ± 4 kJ/mol
Barrier: -2 ± 4 kJ/mol

Reactant: C/C(=C\S)CCl.CC1C2=C1SC2
Product: C=C(CCl)[C@@H](S)[C@]12CS[C@H]1[C@H]2C
Reaction energy: -311 ± 4 kJ/mol
Barrier: 31 ± 4 kJ/mol

Reactant: C/C(=C\S)CCl.CC1C2=C1SC2
Product: C=C(CCl)[C@@H](S)[C@@]12SC[C@@H]1[C@@H]2C
Reaction energy: -308 ± 4 kJ/mol
Barrier: 32 ± 4 kJ/mol

Reactant: COP(=O)(CCCC=O)OC
Product: COP(O)(=CCCC=O)OC
Reaction energy: 155 ± 3 kJ/mol
Barrier: 291 ± 3 kJ/mol

Reactant: COP(=O)(CCCC=O)OC
Product: C=CC=O.C=P(O)(OC)OC
Reaction energy: 269 ± 3 kJ/mol
Barrier: 295 ± 3 kJ/mol

Reactant: COP(=O)(CCCC=O)OC
Product: COP1(O)(OC)CC1CC=O
Reaction energy: 245 ± 3 kJ/mol
Barrier: 332 ± 3 kJ/mol

Reactant: COP(=O)(CCCC=O)OC
Product: C=P(OC)(OC)OCCC=O
Reaction energy: 217 ± 3 kJ/mol
Barrier: 422 ± 3 kJ/mol

Reactant: C=CC(C)(/N=C/C)C(O)=C=N
Product: C/C=N/[C@@]1(C)C(=O)C(=N)[C@@H]1C
Reaction energy: -105 ± 3 kJ/mol
Barrier: 158 ± 3 kJ/mol

Reactant: C=CC(C)(/N=C/C)C(O)=C=N
Product: C=CC(C)(/N=C/C)C(=O)C=N
Reaction energy: -89 ± 3 kJ/mol
Barrier: 214 ± 3 kJ/mol